Calculated relative energies of isomers, kcal/mol (gas phase, electronic energies; best shapes found)

isomer,energy
C[C@]1(F)C[C@H](Cl)C[C@H](S)O1,0.0
C[C@]1(F)CC[C@H](Cl)[C@H](S)O1,0.6 ± 0.7
C[C@]1(F)CC[C@@](S)(Cl)CO1,2.0 ± 0.7
C[C@@H]1O[C@@H](S)[C@@H](Cl)C[C@@H]1F,10.9 ± 0.7
C[C@](O)(F)CC[C@H](Cl)C=S,13.4 ± 0.7
C/C(F)=C/C[C@H](Cl)[C@@H](O)S,22.3 ± 0.7
C=C(F)CC[C@H](Cl)[C@@H](O)S,23.9 ± 0.7

isomer,energy
C/C=C(\C)SCOC=O,0.0
C=C(CC)SCOC=O,2.9 ± 0.6
C=C1SCO[C@H](O)[C@@H]1C,3.5 ± 0.6
C=C(SCO)C(C)C=O,11.9 ± 0.6
C=C1[SH+]COC(O)[C-]1C,75.2 ± 0.6

isomer,energy
CP(O)OC1CCCN1,0.0
CCC/N=C/OP(C)O,4.6 ± 0.6
CCC/N=C\OP(C)O,8.7 ± 0.6
C=NC(CC)OP(C)O,12.5 ± 0.6

isomer,energy
CC(N)C(=O)O,0.0
CC(N)(O)C=O,16.9 ± 0.4
CC(=N)C(O)O,18.8 ± 0.4
C=C(N)C(O)O,22.8 ± 0.4
C[C@]1(N)O[C@H]1O,32.6 ± 0.4

isomer,energy
CC(C)C=[SH+],0.0
C=[S+]C(C)C,0.2 ± 0.3
C[C+](C)CS,11.4 ± 0.4
C[CH+]CCS,21.1 ± 0.3

isomer,energy
CN/C=C\C(C)=S,0.0
CC(=S)C(C)C=N,6.1 ± 0.5
CS/C(C)=C\C=N,7.7 ± 0.5
C=C(/C=C/N)SC,9.3 ± 0.5
CSC(C)=C=CN,23.5 ± 0.5
CSC1(C)C=CN1,28.2 ± 0.5

isomer,energy
C[C@H]1OC[C@@](C)(O)[C@@H]1C,0.0
C/C=C(\C)C(C)(O)CO,9.5 ± 0.4
CC[C@]1(C)OC[C@@]1(C)O,15.9 ± 0.4
CC[C@]1(C)O[C@]1(C)CO,18.3 ± 0.4

isomer,energy
CN/C=C1/C[SiH](CF)N=N1,0.0
C/N=C/[C@H]1C[Si@@H](CF)N=N1,3.6 ± 0.7
C=N[C@H]1[C@H]2C[Si@@H](CF)NN12,12.2 ± 0.7

isomer,energy
CC(C)C1=NS1,0.0
C[C@H]1C[C@]12NS2,16.9 ± 0.4
CC1C/C1=[NH+]/[S-],20.9 ± 0.4
CC1C/C1=[NH+]\[S-],21.4 ± 0.4

isomer,energy
NC(=O)NC1=NS1,0.0
N=C1SN1C(N)=O,9.3 ± 0.5
N/C(O)=N\C1=NS1,9.3 ± 0.5
N=C(O)NC1=NS1,16.1 ± 0.5
[NH3+]/C([O-])=N/C1=NS1,31.4 ± 0.5